Easiest reactions found, calculated (gas phase, electronic energies; products apart; closed-shell steps only)

From CC(C)CN(C=O)CC(=O)O

| product | barrier (kcal/mol) | reaction energy (kcal/mol) |
|---|---|---|
| CC(C)CN(C=O)C=C(O)O | 73.9 ± 0.8 | 25.8 ± 0.8 |
| CC(C)CN(C=O)C=C=O.O | 78.2 ± 0.8 | 41.3 ± 0.8 |
| CC(C)C.O=C=NCC(=O)O | 91.2 ± 0.8 | 10.1 ± 0.8 |
| CC(=O)O.CC(C)CN=C=O | 96.7 ± 0.8 | 6.7 ± 0.8 |


From CC(=O)NCN(C=O)CS(C)(=O)=O

| product | barrier (kcal/mol) | reaction energy (kcal/mol) |
|---|---|---|
| CC(=O)NCN(C=O)C=S(C)(=O)O | 60.0 ± 0.9 | 41.7 ± 0.9 |
| C=S(C)(=O)O.CC(=O)NCN=C=O | 111.8 ± 2.2 | 56.5 ± 0.9 |


From COCN(C=O)Cc1cccs1

| product | barrier (kcal/mol) | reaction energy (kcal/mol) |
|---|---|---|
| C=C1SC=CC1O/C=N/COC | 67.0 ± 0.8 | 38.4 ± 0.8 |
| C=O.CN(C=O)Cc1cccs1 | 77.4 ± 0.8 | 13.4 ± 0.8 |
| C=C1CC=CS1.COCN=C=O | 80.8 ± 0.8 | 31.0 ± 0.8 |
| CO[C@H]1N(C=O)C[C@]12C=CCS2 | 82.2 ± 0.8 | 23.3 ± 0.8 |


From CC(=C/S)/N=C(/C)O

| product | barrier (kcal/mol) | reaction energy (kcal/mol) |
|---|---|---|
| CC(=O)/N=C(/C)CS | 27.7 ± 0.6 | -5.6 ± 0.6 |
| C/C(C=S)=N/C(C)O | 39.5 ± 0.6 | 17.2 ± 0.6 |
| CC1=N[C@](C)(O)[C@H]1S | 55.0 ± 0.6 | 14.1 ± 0.6 |


From C=NC(C)C(C)(C)CO

| product | barrier (kcal/mol) | reaction energy (kcal/mol) |
|---|---|---|
| CC1NCOCC1(C)C | 56.0 ± 0.6 | -11.1 ± 0.6 |
| C/C=N/C.CC(C)=CO | 58.4 ± 0.6 | 19.3 ± 0.6 |
| CC1N(C)OCC1(C)C | 81.0 ± 0.6 | 26.0 ± 0.6 |
| C=NC(C)C(C)C.C=O | 93.8 ± 0.6 | 22.1 ± 0.6 |
| C=N[C@H](C)[C@](C)(O)CC | 100.0 ± 0.6 | -2.6 ± 0.6 |


From C=CCCN(C=O)COC(F)(F)F

| product | barrier (kcal/mol) | reaction energy (kcal/mol) |
|---|---|---|
| C=CC=C.O=CNCOC(F)(F)F | 85.4 ± 0.9 | 20.7 ± 0.9 |
| C[C@H]1CCN(C=O)[C@@H]1OC(F)(F)F | 86.3 ± 0.9 | -20.9 ± 0.9 |
| C=CCCN=C=O.COC(F)(F)F | 97.1 ± 0.9 | 11.0 ± 0.9 |
| C=CCCN(C=O)C(F)(F)F.C=O | 99.8 ± 0.9 | 22.5 ± 0.9 |


From O=C1ON(F)C2=C1C2

| product | barrier (kcal/mol) | reaction energy (kcal/mol) |
|---|---|---|
| O=C=C1CC1(F)N=O | 18.4 ± 0.6 | -56.4 ± 0.6 |


From NC1(O)C=C(C(=O)O)OO1

| product | barrier (kcal/mol) | reaction energy (kcal/mol) |
|---|---|---|
| NC(=O)/C=C(\OO)C(=O)O | 21.9 ± 0.7 | -8.4 ± 0.7 |
| N[C@]1(O)O[C@H]1C(=O)C(=O)O | 24.1 ± 2.1 | -40.8 ± 0.7 |
| N=C(O)/C=C(\OO)C(=O)O | 26.7 ± 0.7 | 4.3 ± 0.7 |
| N[C@]1(O)O[C@@H]1C(=O)C(=O)O | 28.5 ± 2.1 | -38.9 ± 0.7 |
| N.O=C(O)c1cc(=O)oo1 | 39.2 ± 0.7 | -4.2 ± 0.7 |